Calculated barriers (electronic energies, gas phase; relative to separate molecules; closed-shell steps only; from a machine-learned potential)

C#C[CH2:2][CH:1]=[NH:3].CN(C)C>>C#C[CH3:2].CN(C)C.[CH:1]#[N:3]
broken C1-C2, N3-H4; formed C2-H4
barrier 227 ± 3 kJ/mol

CC#C[CH2:2][CH:1]=[NH:3].CN(C)C>>CC#C[CH3:2].CN(C)C.[CH:1]#[N:3]
broken C1-C2, N3-H4; formed C2-H4
barrier 244 ± 3 kJ/mol

CC(=N)C[CH:1]=[CH2:2].CN(C)[CH3:3]>>CC(=N)C[CH:1]([CH3:2])[CH2:3]N(C)C
broken C3-H4; formed C1-C3, C2-H4
barrier 386 ± 3 kJ/mol

CN(C)[CH3:3].N=CC[CH:1]=[O:2]>>CN(C)[CH2:3][CH:1](CC=N)[OH:2]
broken C3-H4; formed C1-C3, O2-H4
barrier 327 ± 3 kJ/mol

C[N:2](C)[CH3:3].N=CC[CH:1]=O>>C[N:2](C)[C:1](=O)CC=N.[CH4:3]
broken C1-H4, N2-C3; formed C1-N2, H4-C3
barrier 377 ± 3 kJ/mol

CP(C)[CH3:3].C[CH:1]=[NH:2]>>CP(C)[CH2:3][CH:1](C)[NH2:2]
broken C3-H4; formed C1-C3, N2-H4
barrier 289 ± 9 kJ/mol

C[CH:1]=[NH:2].C[P:3](C)[CH3:4]>>C[CH:1]([NH:2][CH3:4])[P:3](C)C
broken P3-C4; formed C1-P3, N2-C4
barrier 295 ± 2 kJ/mol

C[CH:1]=[NH:2].C[P:3](C)[CH3:4]>>C[CH:1]([NH:2][P:3](C)C)[CH3:4]
broken P3-C4; formed C1-C4, N2-P3
barrier 350 ± 9 kJ/mol

CC=[NH:1].C[P:2](C)[CH3:3]>>C/C=[N:1]\[P:2](C)C.[CH4:3]
broken N1-H4, P2-C3; formed N1-P2, H4-C3
barrier 360 ± 9 kJ/mol

C[CH:1]=N.C[P:3](C)[CH3:2]>>C[C:1](=N)[P:3](C)C.[CH4:2]
broken C1-H4, C2-P3; formed C1-P3, H4-C2
barrier 435 ± 2 kJ/mol

CP(C)[CH3:3].N=[CH:1][CH3:2]>>CP(C)[CH2:3][CH:1]=N.[CH4:2]
broken C1-C2, C3-H4; formed C1-C3, C2-H4
barrier 449 ± 2 kJ/mol

CP(C)[CH3:3].C[C:1](CF)=[NH:2]>>CP(C)[CH2:3][C:1](C)(CF)[NH2:2]
broken C3-H4; formed C1-C3, N2-H4
barrier 360 ± 3 kJ/mol

CC(CF)=[NH:1].C[P:2](C)[CH3:3]>>C/C(CF)=[N:1]\[P:2](C)C.[CH4:3]
broken N1-H4, P2-C3; formed N1-P2, H4-C3
barrier 391 ± 3 kJ/mol

CP(C)[CH3:3].N=CC[CH:1]=[CH2:2]>>CP(C)[CH2:3][CH2:2][CH2:1]CC=N
broken C3-H4; formed C1-H4, C2-C3
barrier 385 ± 3 kJ/mol

CP(C)[CH3:3].C[C:1](N)=[NH:2]>>CP(C)[CH2:3][C:1](C)(N)[NH2:2]
broken C3-H4; formed C1-C3, N2-H4
barrier 282 ± 2 kJ/mol

C[C:1](N)=[NH:2].C[P:3](C)[CH3:4]>>C[C:1](N)([NH:2][P:3](C)C)[CH3:4]
broken P3-C4; formed C1-C4, N2-P3
barrier 296 ± 3 kJ/mol

CC(C1CC1)=[NH:1].C[P:2](C)[CH3:3]>>C/C(C1CC1)=[N:1]\[P:2](C)C.[CH4:3]
broken N1-H4, P2-C3; formed N1-P2, H4-C3
barrier 344 ± 3 kJ/mol

CP(C)[CH3:3].C[C:1](=N)[CH:2]1CC1>>C1C[CH2:2]1.CP(C)[CH2:3][C:1](C)=N
broken C1-C2, C3-H4; formed C1-C3, C2-H4
barrier 456 ± 3 kJ/mol

CP(C)[CH3:3].N=[CH:1][CH2:2]C1CCC1>>C1CC([CH3:2])C1.CP(C)[CH2:3][CH:1]=N
broken C1-C2, C3-H4; formed C1-C3, C2-H4
barrier 464 ± 3 kJ/mol

CC(CN)=[NH:1].C[P:2](C)[CH3:3]>>C/C(CN)=[N:1]/[P:2](C)C.[CH4:3]
broken N1-H4, P2-C3; formed N1-P2, H4-C3
barrier 343 ± 3 kJ/mol

CP(C)[CH3:3].C[C:1](=N)[CH2:2]N>>CP(C)[CH2:3][C:1](C)=N.N[CH3:2]
broken C1-C2, C3-H4; formed C1-C3, C2-H4
barrier 462 ± 3 kJ/mol

CC(C)[CH2:2][CH:1]=N.CP(C)[CH3:3]>>CC(C)[CH3:2].CP(C)[CH2:3][CH:1]=N
broken C1-C2, C3-H4; formed C1-C3, C2-H4
barrier 458 ± 3 kJ/mol

CC(C)C[CH:1]=N.CP(C)[CH3:2]>>CC(C)C[C:1](=N)[CH2:2]P(C)C.[H:3][H:4]
broken C1-H3, C2-H4; formed C1-C2, H3-H4
barrier 460 ± 3 kJ/mol